Computed reactant, transition state and product (gas phase, electronic energies; ±1.3 kcal/mol)

CC1=NC(C)NOC1 → CC(=N)/N=C(/C)CO

18
reactant, positions in Å
C -1.42 1.78 1.10
C -0.41 0.89 0.45
N -0.38 -0.35 0.74
C 0.59 -1.18 0.03
C -0.06 -2.51 -0.30
N 1.00 -0.55 -1.21
O 1.61 0.71 -0.83
C 0.53 1.55 -0.53
H -2.08 1.19 1.72
H -0.93 2.54 1.71
H -2.01 2.31 0.35
H 1.44 -1.33 0.71
H 0.65 -3.17 -0.81
H -0.92 -2.35 -0.95
H -0.39 -2.99 0.62
H 1.78 -1.06 -1.61
H -0.01 1.84 -1.43
H 0.96 2.44 -0.08

18
transition state, 62 kcal/mol above the reactant
C -1.33 1.82 1.14
C -0.35 0.92 0.44
N -0.55 -0.32 0.39
C 0.37 -1.18 -0.36
C -0.05 -2.63 -0.20
N 0.46 -0.77 -1.73
O 1.99 1.01 -0.29
C 0.83 1.70 -0.19
H -2.20 1.24 1.44
H -0.86 2.26 2.02
H -1.64 2.63 0.49
H 1.38 -1.03 0.07
H 0.66 -3.30 -0.68
H -1.04 -2.78 -0.64
H -0.11 -2.88 0.86
H 0.99 -1.50 -2.21
H 0.47 1.90 -1.22
H 0.94 2.66 0.33

18
product, -31 kcal/mol relative to the reactant
C -1.53 1.78 0.86
C -0.49 0.86 0.28
N -0.85 -0.30 -0.08
C -0.04 -1.23 -0.73
C 0.06 -2.54 -0.01
N 0.45 -0.97 -1.89
O 1.95 0.59 -0.01
C 0.89 1.47 0.20
H -2.51 1.33 0.77
H -1.32 1.97 1.92
H -1.51 2.74 0.35
H 1.81 0.19 -0.88
H 0.66 -3.25 -0.56
H -0.94 -2.95 0.15
H 0.50 -2.38 0.97
H 0.90 -1.80 -2.27
H 0.84 2.26 -0.56
H 1.08 1.98 1.15

Bond lengths, start to saddle to product (Å; atoms in order): C4–H12 1.10, 1.10, 2.33; N6–O7 1.44, 2.76, 2.86; O7–H12 2.56, 2.16, 0.96